Lowest calculated barriers found (electronic energies, gas phase; products apart; closed-shell steps only; from a machine-learned potential)

Reactions of C=COC([SiH3])C(C)(C)N(C)S
- C=COC([SiH3])C(C)(C)[NH+](C)[S-]: energy change 24 ± 3 kJ/mol   barrier 190 ± 3 kJ/mol
- C[C@@H]1O[C@@H](C(C)(C)N(C)S)[SiH2]1: energy change -14 ± 3 kJ/mol   barrier 292 ± 3 kJ/mol
- C#C.CN(S)C(C)(C)C(O)[SiH3]: energy change 149 ± 3 kJ/mol   barrier 359 ± 3 kJ/mol

Reactions of C=C1OCCCN1C
- C=CCN(C)C(C)=O: energy change -60 ± 2 kJ/mol   barrier 279 ± 2 kJ/mol
- C=CCO/C(C)=N/C: energy change 15 ± 2 kJ/mol   barrier 305 ± 2 kJ/mol
- C=CCOC(=C)NC: energy change 59 ± 2 kJ/mol   barrier 320 ± 2 kJ/mol
- C=CCN(C)C(=C)O: energy change 47 ± 2 kJ/mol   barrier 326 ± 2 kJ/mol
- C#CN(C)CCCO: energy change 144 ± 2 kJ/mol   barrier 342 ± 2 kJ/mol
- C=CN(C)CCC=O: energy change 21 ± 2 kJ/mol   barrier 393 ± 2 kJ/mol

Reactions of CCC(C)NC(C)(C)C[SiH2]Cl
- CCC(C)N([SiH2]Cl)C(C)(C)C: energy change -50 ± 3 kJ/mol   barrier 297 ± 3 kJ/mol
- C=CCC.CC(C)(N)C[SiH2]Cl: energy change 75 ± 3 kJ/mol   barrier 298 ± 3 kJ/mol
- C/C=C/C.CC(C)(N)C[SiH2]Cl: energy change 65 ± 3 kJ/mol   barrier 345 ± 3 kJ/mol
- C.CC/C=N/C(C)(C)C[SiH2]Cl: energy change 54 ± 3 kJ/mol   barrier 361 ± 9 kJ/mol
- C.CCC(C)/N=C(\C)C[SiH2]Cl: energy change 38 ± 3 kJ/mol   barrier 366 ± 9 kJ/mol
- C.C/C=C/NC(C)(C)C[SiH2]Cl: energy change 78 ± 3 kJ/mol   barrier 370 ± 9 kJ/mol

Reactions of CC[C@@]1(C=[OH+])[BH2-][C@@H]1C
- CCB/C(=C\O)CC: energy change -62 ± 2 kJ/mol   barrier 171 ± 2 kJ/mol